Computed reactions and their energies (electronic energies, gas phase; products apart; closed-shell steps only; machine-learned potential, ±0.6 kcal/mol)

Reactions of NC/N=C1/S[C@@H]2O[C@H]12

| product | reaction energy (kcal/mol) |
|---|---|
| NC/N=C1/SC1C=O | -19.7 |


Reactions of C#C[C@@H](C)[C@@H](C)CCCF

| product | reaction energy (kcal/mol) |
|---|---|
| C=C=CC.C=CCCCF | 23.9 |
| C=C1[C@H](CF)C[C@H](C)[C@@H]1C | -29.9 |
| C=C1[C@@H](C)[C@@]1(C)CCCF | 3.0 |
| C=C1C[C@H]1[C@@H](C)CCCF | 5.0 |
| C#C.C=CC(C)CCCF | 28.2 |


Reactions of C=CN(C)C(C)(O)OC

| product | reaction energy (kcal/mol) |
|---|---|
| C/C=N/C.COC(C)=O | -7.5 |
| C=CN(C)C(C)=O.CO | -2.4 |
| C=CNC.COC(C)=O | -3.0 |
| C=CN(C)C(=C)OC.O | 18.0 |
| C/C=N\C.C=C(O)OC | 22.1 |
| C.C=CN(C)C(=O)OC | -13.4 |